Lowest calculated barriers found (gas phase, electronic energies; products apart; closed-shell steps only; ±3 kJ/mol)

**CC1NCCPO1**

| product | reaction energy (kJ/mol) | barrier (kJ/mol) |
|---|---|---|
| CCNCCP=O | 47 | 168 |
| C/C=N/CCPO | 27 | 178 |
| C/C=N\CCPO | 40 | 186 |
| CC(=O)NCCP | 8 | 282 |
| CC(O)NCC=P | 135 | 329 |
| C=COPCCN | 102 | 346 |
| C1COPCCN1 | 59 | 532 |

**N[C@H]1CC(=S)C(=O)[C@@H]2C[C@H]12**

| product | reaction energy (kJ/mol) | barrier (kJ/mol) |
|---|---|---|
| C=C(S)C(=O)[C@@H]1C[C@@H]1C=N | 45 | 144 |
| N.O=C1C(=S)C=C[C@H]2C[C@@H]12 | 35 | 203 |
| O[C@@]12N[C@@H](CC1=S)[C@H]1C[C@H]12 | 35 | 275 |
| O=C1[C@@H]2C[C@@H]2[C@@H]2C[C@@]1(S)N2 | 47 | 282 |
| [NH3+][C@H]1CC(=S)C(=O)[C@@H]2C[C-]12 | 286 | 293 |
| NC1CC=CC(=O)C(=S)C1 | -12 | 339 |
| N=CCC(=S)C(=O)C1CC1 | 47 | 461 |

**C/N=C(/CC(C)F)SC**

| product | reaction energy (kJ/mol) | barrier (kJ/mol) |
|---|---|---|
| CN=C=CC(C)F.CS | 145 | 255 |
| C.C=NC(=S)CC(C)F | 69 | 293 |